Computed reactions, easiest found (gas phase, electronic energies; products apart; closed-shell steps only)

reaction, barrier, reaction energy (eV)
C[C@]1(O)O[C@@H]1Br >> CC(O)(Br)C=O  0.94 ± 0.02  -0.86 ± 0.02
C[C@]1(O)O[C@@H]1Br >> CC(=O)C(O)Br  1.13 ± 0.02  -0.97 ± 0.02
C=N/C=C(\C)CBr >> C=NC(Br)C(=C)C  1.51 ± 0.03  0.11 ± 0.02
C=N/C=C(\C)CBr >> C=C(/C=N\C)CBr  1.78 ± 0.02  0.29 ± 0.02
C=N/C=C(\C)CBr >> CC1(CBr)C=NC1  1.96 ± 0.02  0.33 ± 0.02
C=N/C=C(\C)CBr >> C=N[C@H]1C[C@]1(C)Br  2.37 ± 0.09  0.47 ± 0.02
C=N/C=C(\C)CBr >> BrCC1C=NCC1  3.35 ± 0.02  -0.65 ± 0.02
C=N/C=C(\C)CBr >> C/N=C/C(C)=C/Br  3.81 ± 0.02  -0.06 ± 0.02
CC[C@H]1SCC[C@@H]1CCl >> C=C1CCSC1CC.Cl  2.66 ± 0.03  0.80 ± 0.03
CC[C@H]1SCC[C@@H]1CCl >> C/C=C\C(CCl)CCS  3.22 ± 0.09  0.90 ± 0.03
CC[C@H]1SCC[C@@H]1CCl >> C[C@@H]1C[C@@H](CCl)CCS1  4.00 ± 0.03  -0.05 ± 0.03
C[C@]1(O)OCC[C@@H]1Cl >> CC(=O)C(Cl)CCO  1.79 ± 0.02  0.24 ± 0.02
C[C@]1(O)OCC[C@@H]1Cl >> CC(=O)OCCCCl  3.44 ± 0.02  -0.32 ± 0.02
C[C@]1(O)OCC[C@@H]1Cl >> C.O=C1OCCC1Cl  3.91 ± 0.03  0.13 ± 0.02
C=C1C[C@H]([C@@](C)(CC)ON)O1 >> C=C=O.C=CC(C)(CC)ON  2.49 ± 0.03  0.48 ± 0.03
C=C1C[C@H]([C@@](C)(CC)ON)O1 >> C=C=C.CCC(C)(C=O)ON  3.40 ± 0.04  1.04 ± 0.03
C=C1C[C@H]([C@@](C)(CC)ON)O1 >> CC[C@]1(ON)C[C@]2(C)C[C@H]1O2  3.97 ± 0.03  -0.25 ± 0.03
C=C1C[C@H]([C@@](C)(CC)ON)O1 >> C=C=C[C@@H](O)[C@@](C)(CC)ON  4.03 ± 0.03  0.39 ± 0.03
N[Si@H]1C[C@](Cl)(CO)C2=C1C2 >> Cl.N[SiH]1C/C(=C\O)C2=C1C2  1.65 ± 0.03  0.48 ± 0.03
N[Si@H]1C[C@](Cl)(CO)C2=C1C2 >> C=O.N[Si@H]1CC(Cl)=C2C[C@H]21  1.85 ± 0.03  0.62 ± 0.03
N[Si@H]1C[C@](Cl)(CO)C2=C1C2 >> Cl.N[SiH]1CC(CO)=C2C=C21  2.02 ± 0.03  1.21 ± 0.03
N[Si@H]1C[C@](Cl)(CO)C2=C1C2 >> N[Si@H]1C[C@]2(Cl)CO[C@@]23C[C@@H]13  2.48 ± 0.03  -0.88 ± 0.03
N[Si@H]1C[C@](Cl)(CO)C2=C1C2 >> CC(Cl)(CO)C1=C([SiH]=N)C1  3.39 ± 0.03  0.99 ± 0.03